Computed reactions and barriers (electronic energies, gas phase; reactants and products apart; closed-shell steps only; ±1.6 kJ/mol)

reactant: CC([O:2][C:1](C)=O)=[O:3].OO[CH:5]=[O:4]
product: CC(=[O:2])[O:3][CH:5](OO)[O:4][C:1](C)=O
bonds: broken C1–O2; formed C1–O4, O3–C5
barrier: 113 kJ/mol
reaction energy: -32 kJ/mol

reactant: CC(=O)OC(=[O:1])[CH3:2].OO[CH:4]=[O:3]
product: CC(=O)OC([O:1][CH:4](OO)[OH:3])=[CH2:2]
bonds: broken C2–H5; formed O1–C4, H5–O3
barrier: 188 kJ/mol
reaction energy: 83 kJ/mol

reactant: CC(=O)OC(=O)[CH3:1].O=[CH:2][O:3]O
product: CC(=O)OC(=O)[CH2:1][CH:2]=O.O[OH:3]
bonds: broken C1–H4, C2–O3; formed C1–C2, H4–O3
barrier: 324 kJ/mol
reaction energy: 62 kJ/mol

reactant: [SiH3][CH2:1][F:2].[SiH4:3]
product: [F:2][SiH3:3].[SiH3][CH3:1]
bonds: broken C1–F2, Si3–H4; formed C1–H4, F2–Si3
barrier: 247 kJ/mol
reaction energy: -249 kJ/mol

reactant: FC[SiH3:1].[SiH4:2]
product: FC[SiH2:1][SiH3:2].[H:3][H:4]
bonds: broken Si1–H3, Si2–H4; formed Si1–Si2, H3–H4
barrier: 305 kJ/mol
reaction energy: 17 kJ/mol

reactant: [SiH3][CH2:1][F:2].[SiH4:3]
product: [FH:2].[SiH3][CH2:1][SiH3:3]
bonds: broken C1–F2, Si3–H4; formed C1–Si3, F2–H4
barrier: 324 kJ/mol
reaction energy: -123 kJ/mol